Loss of ammonia, calculated (gas phase, electronic energies; products apart; closed-shell steps only; machine-learned potential)

reaction energy, barrier in kcal/mol
CNC(C)(N)NC(C)C | C/N=C(/C)NC(C)C.N | +5 ± 1 | 48 ± 1
CC1=C(C)N(N)PC1Cl | CC1=C(C)C(Cl)=[PH]=N1.N | -18 ± 1 | 53 ± 2
CC(C)[C@H](N)[C@@H](N)[C@@H](C)O | CC(C)=C[C@@H](N)[C@@H](C)O.N | +13 ± 1 | 79 ± 1
N[C@H](CO)C[C@@H](N)O | N.NC(O)/C=C/CO | +20 ± 1 | 70 ± 1
CC1(N)CCPN1 | C=C1CCPN1.N | +15 ± 1 | 72 ± 1
CCNC(C)(C)N | C=C(C)NCC.N | +13 ± 1 | 67 ± 1
CPC(S)CCN | C=CC(S)PC.N | +15 ± 1 | 68 ± 1
CCC[C@](C)(N)[C@@H](N)O | C=C(CCC)C(N)O.N | +19 ± 1 | 82 ± 1
CNS/C=C(/O)CNC(C)N | C/C=N\C/C(O)=C\SNC.N | +14 ± 1 | 66 ± 1
CC(CF)C(N)(N)O | CC(CF)C(N)=O.N | -4 ± 1 | 41 ± 1
CCC[C@](C)(N)[C@@H](N)O | CCCC(C)(N)C=O.N | +12 ± 1 | 43 ± 1
CC[Si@H](N)[C@@](O)(CF)[C@@H](N)O | CC[Si@H](N)[C@](O)(C=O)CF.N | +11 ± 1 | 38 ± 1